Loss of hydrogen chloride: 12 computed examples (electronic energies, gas phase; products apart; closed-shell steps only; ±0.5 kcal/mol)

reaction energy, barrier in kcal/mol
- NCNC(Cl)OO → Cl.NC/N=C\OO: +18, 24
- CC(O)(Cl)NCCl → C=C(O)NCCl.Cl: +18, 25
- C=CCCC(N)Cl → C=CCCC=N.Cl: +18, 25
- CC[C@]1(C)N[C@]1(C)Cl → CCC1(C)N=C1C.Cl: +21, 40
- N[C@H]1N=C[C@@](Cl)([SiH2]F)[C@@H]1O → Cl.NC1=NC=C([SiH2]F)C1O: 0, 43
- CS[C@H](C)[C@@](C)(Cl)CO → CSC(C)/C(C)=C/O.Cl: +16, 55
- CC(S)C(F)(Cl)Cl → C[C@H]1S[C@@]1(F)Cl.Cl: +16, 60
- NC1OCC1(Cl)Cl → Cl.NC1OC=C1Cl: +22, 64
- CC[C@H]1C[C@@]1(Cl)C(C)C → CCC1C=C1C(C)C.Cl: +42, 67
- CC(CCl)OS(=O)(=O)O → C=C(C)OS(=O)(=O)O.Cl: +20, 70
- NC1OCC1(Cl)Cl → Cl.NC1=C(Cl)CO1: +21, 71
- CC/C(Cl)=C1/NO1 → CC=C=C1NO1.Cl: +31, 76